Computed reactions and their energies (gas phase, no zero-point energy; reactants and products apart; ±0.5 kcal/mol)

From C#CBr.FB(F)F
  FB(F)/C=C(\F)Br   ΔE = -4 kcal/mol
  F/C=C(/Br)B(F)F   ΔE = -1 kcal/mol
  F.FB(F)C#CBr   ΔE = 23 kcal/mol
  C#CF.FB(F)Br   ΔE = 34 kcal/mol
  C#CB(F)F.FBr   ΔE = 62 kcal/mol
  FBF.FC#CBr   ΔE = 69 kcal/mol